Computed activation energies (electronic energies, gas phase; relative to separate molecules; machine-learned potential)

Start: CC(O)(O)C(N)(O)CN

| product | barrier (kcal/mol) |
|---|---|
| CC(O)(O)C(=O)CN.N | 38 ± 1 |
| CC(=O)C(N)(O)CN.O | 44 ± 1 |
| CC(O)(O)C(=N)CN.O | 58 ± 1 |
| C=C(O)C(N)(O)CN.O | 73 ± 1 |
| CC(=O)O.NCC(N)O | 74 ± 1 |
| C=N.CC(O)(O)C(N)O | 113 ± 1 |

Start: C[C@H]1C[C@@]1(C)C(=S)C(=O)Cl

| product | barrier (kcal/mol) |
|---|---|
| C=CC/C(C)=C(\S)C(=O)Cl | 23 ± 1 |
| CC(C)=C(C)C(=S)C(=O)Cl | 55 ± 2 |
| C[C@@]12C[C@@H]1CS/C2=C(\O)Cl | 82 ± 1 |

Start: CCNN(C)O.O=C(F)CS

| product | barrier (kcal/mol) |
|---|---|
| CC/N=N/C.O.O=C(F)CS | 22 ± 1 |
| CCNN(C)OC(=O)CS.F | 36 ± 1 |
| CCN(N(C)O)C(O)(F)CS | 42 ± 1 |
| CCNN(C)SCC(=O)F.O | 48 ± 1 |